[R]CC(O)c1ccccc1 (loss of methanethiol): calculated barriers for 5 substituents R (electronic energies, gas phase; products apart; closed-shell steps only; lowest routes found; from a machine-learned potential, ±0.5 kcal/mol)

R = mercapto: OC(CS)c1ccccc1 → CS.O=Cc1ccccc1

| R | barrier (kcal/mol) | reaction energy (kcal/mol) |
|---|---|---|
| formyl | 64 | 10 |
| allyl | 88 | 11 |
| mercapto | 89 | 13 |
| methoxymethyl | 90 | 12 |
| chloromethyl | 91 | 12 |